Isomers, calculated energies in kcal/mol (gas phase, electronic energies; best shapes found; from a machine-learned potential, ±0.6 kcal/mol)

CCC(=O)C(NC)C(C)C < CCCO/C(=N/C)C(C)C < CCC(O)/C(=N/C)C(C)C < CCC(O)/C(=N\C)C(C)C < CC[C@@H]1O[C@@]1(NC)C(C)C
0.0, 3.4, 5.1, 9.2, 18.9

CSC1=C(Cl)NC(C)C1 < C=CCC(SC)C(=N)Cl < CSC1=C(Cl)[NH2+]C(C)[CH-]1
0.0, 8.0, 45.6

OP(Cl)C1(Cl)CC=CP1 < ClP1O[C@@H]2CC[C@@]1(Cl)P2 < ClP1[C@H]2CC[C@]1(Cl)PO2 < ClP[C@]12CC[C@H]1OP2Cl < ClPOC1CC=C(Cl)P1 < ClC12CCC3O[PH]1(Cl)P32
0.0, 0.1, 6.1, 12.4, 21.5, 32.4

CC1C[Br+][SiH2]1 < C[C+](Br)C[SiH3] < [SiH3]C[CH+]CBr < CC1([SiH3])C[Br+]1 < C[C+]([SiH3])CBr
0.0, 15.3, 22.8, 26.5, 40.7

CC(C)OC(C)C=C=S < C#CSC(C)OC(C)C < C=[C-]/[S+]=C(\C)OC(C)C
0.0, 15.0, 48.9

O=C(/C=C/O)NP < NPC(=C=O)CO < O/C=C\[C-](O)[NH+]=P < OC=C=C(O)NP
0.0, 11.5, 30.8, 38.7

CC1=C(O)B(N)CC1 < CC1CCB(N)C1=O < C/C=C/CB(N)C=O < CC(=C=O)CCBN < C=CC(C)C(=O)BN < CC(C=O)CCB=N < CCC(C)C(=O)B=N < C[C@@H]1[C@H]2CB(N)[C@]12O < C[C@@H]1CCB2N[C@@]21O
0.0, 1.2, 20.1, 24.2, 24.9, 26.5, 31.2, 36.5, 60.3

C/C=C(/N)C(C)=S < CC=C=C(C)SN < CC#CC(C)SN < C/C=C\[C-](C)[S+]=N
0.0, 21.6, 22.9, 26.0

c1ccc([C+]2CCCCC2)cc1 < c1ccc(C2C[CH+]CCC2)cc1 < c1ccc(C2CC[CH+]CC2)cc1
0.0, 25.7, 29.9

C/C=C(\Cl)NC=O < C/C=C(Cl)/N=C/O < CC=C=NC(O)Cl
0.0, 4.5, 24.6